Calculated reactions, lowest barriers found (gas phase, electronic energies; reactants and products apart; closed-shell steps only; machine-learned potential)

CCC/C(N)=C(/C)OCO

| product | reaction energy (kcal/mol) | barrier (kcal/mol) |
|---|---|---|
| C=O.CCCC(N)C(C)=O | +4.9 ± 0.7 | 33.9 ± 0.7 |
| C=C.C=C(N)C(C)OCO | +25.0 ± 0.7 | 61.5 ± 0.7 |

* * *

N#CCCCl.S=C=C1OCP1

| product | reaction energy (kcal/mol) | barrier (kcal/mol) |
|---|---|---|
| N=C(CCCl)C(=S)C1=PCO1 | -28.4 ± 0.8 | 27.2 ± 0.8 |
| ClCC=C=NS/C=C1/OCP1 | +0.3 ± 0.8 | 33.5 ± 0.8 |

* * *

COOCc1ccncc1

| product | reaction energy (kcal/mol) | barrier (kcal/mol) |
|---|---|---|
| CO.O=Cc1ccncc1 | -49.6 ± 0.7 | 41.3 ± 2.1 |